Easiest reactions found, calculated (electronic energies, gas phase; relative to separate molecules; machine-learned potential, ±0.04 eV)

Start: C#CC(C)NC.SC1NC=CO1
  C#C[C@H](C)N(C)[C@@H]1CO[C@@H](S)N1   ΔE -0.74 eV, barrier 2.37 eV